Isomers by computed energy, kcal/mol (gas phase, no zero-point energy; best shapes found; from a machine-learned potential)

CB(Br)C(N)F  0.0
C[BH-](Br)C(=[NH2+])F  6.6 ± 0.4
CC(N)(F)BBr  9.1 ± 0.4

---

CC(=O)OC1CCCCC1  0.0
C=CCCCCOC(C)=O  24.5 ± 0.4
C=CCCCCOC(=C)O  51.0 ± 0.4

---

C[C@@]1(O)CCC[C@H]1F  0.0
CCCC(F)C(C)=O  4.2 ± 0.6
CC(=O)CCCCF  5.5 ± 0.6
C/C(O)=C/CCCF  15.8 ± 0.6
C=C(O)CCCCF  16.9 ± 0.6
C/C(O)=C\CCCF  17.1 ± 0.6
C[C@@]1(O)CC[C@@H]1CF  20.1 ± 0.6

---

C#CCCC/C=C\CC  0.0
C#CCCCCCC=C  1.2 ± 0.4
C=C=CCCCC1CC1  6.2 ± 0.4
C#CCCCCC1CC1  6.8 ± 0.4

---

CCC[N+](=O)[O-]  0.0
CCCON=O  3.0 ± 0.4
ON1CCCO1  9.7 ± 0.4
CC/C=[N+](\[O-])O  12.6 ± 0.4
CC/C=[N+](/[O-])O  14.4 ± 0.4

---

N=C1CCCC1CC(=O)O  0.0
N#CCCCCCC(=O)O  0.2 ± 0.7
N#CCCCCC=C(O)O  25.9 ± 0.7
N=C=CCCCCC(=O)O  27.6 ± 0.7
O=C(O)CCC1CC[C]N1  39.6 ± 0.7

---

CC1CCCCC1  0.0
C[C@@H]1CCC[C@H]1C  4.9 ± 0.3
C1CCCCCC1  8.2 ± 0.3
C=CCCCCC  23.0 ± 0.3
CCCCC1CC1  28.2 ± 0.3

---

C[C@@H]1SC(=S)[C@]1(C)F  0.0
CS[C@@H]1C[C@]1(F)C=S  28.6 ± 0.6
CSC(C)C(F)=C=S  29.9 ± 0.6

---

C=CC(=O)CC(=C)Cl  0.0
C=C=C1CC(Cl)CO1  17.6 ± 0.6
C=C=C=CC(Cl)CO  33.0 ± 0.6
C=C[C-]1CC(Cl)C=[O+]1  36.3 ± 2.1

---

CC(=O)NCCCN  0.0
C[C@@]1(O)NCC[C@H]1N  9.1 ± 0.6
C/C(O)=N\CCCN  11.6 ± 0.6
C=C(O)NCCCN  23.8 ± 0.6